Ring closure (ring of 6), calculated barrier and reaction energy (gas phase, no zero-point energy; closed-shell steps only)

barrier, reaction energy in kJ/mol
C=N/C(Cl)=N\C#CC1=CC1 | C=N[C@@]1(Cl)N=C=C=C2C[C@H]21 | 308 ± 3 | 139 ± 3
C=C/C(N)=C(\C=O)CC | CCC1=COCC=C1N | 95 ± 3 | 12 ± 3
C=N/C(Cl)=N\C#CC1=CC1 | ClC1=NCC(C2=CC2)=C=N1 | 70 ± 3 | -8 ± 3
C=C(C)OC(=C=C=N)N=S | C=C(C)OC1=NSNC#C1 | 41 ± 9 | 13 ± 9